Lowest calculated barriers found (gas phase, electronic energies; reactants and products apart; from a machine-learned potential)

C=CC(S)(S)Br
  Br.C=CC(=S)S   ΔE = 3.1 ± 0.5 kcal/mol   barrier 26.4 ± 0.4 kcal/mol  (loss of hydrogen bromide)
  C=CC(=S)Br.S   ΔE = 8.8 ± 0.4 kcal/mol   barrier 43.3 ± 0.4 kcal/mol  (loss of hydrogen sulfide)
  C[C@H]1S[C@@]1(S)Br   ΔE = -6.1 ± 0.4 kcal/mol   barrier 53.6 ± 0.5 kcal/mol


C=C(C(=O)CCO)/C(C)=C/P
  C=C(O)C(=C)/C(C)=C/P.C=O   ΔE = 31.0 ± 0.8 kcal/mol   barrier 43.1 ± 0.8 kcal/mol  (loss of formaldehyde)
  C=C(C(=O)CCO)C1(C)CP1   ΔE = -3.2 ± 0.8 kcal/mol   barrier 49.6 ± 2.1 kcal/mol


O=C1CC=C1OC(=S)Cl
  C=CC(=C=O)OC(=S)Cl   ΔE = 6.6 ± 0.6 kcal/mol   barrier 33.8 ± 0.6 kcal/mol  (ring opening)
  O=C1CC=C1Cl.O=C=S   ΔE = -25.3 ± 0.6 kcal/mol   barrier 55.6 ± 0.6 kcal/mol
  O=C1CC(C(=S)Cl)C1=O   ΔE = -13.0 ± 0.6 kcal/mol   barrier 63.8 ± 0.6 kcal/mol  ([1,3] shift of a group)
  C=CC(=O)C(=S)Cl.[C-]#[O+]   ΔE = -11.9 ± 0.6 kcal/mol   barrier 66.5 ± 0.8 kcal/mol  (loss of carbon monoxide)


CC(S)/C(O)=C/O
  C[C@H]1S[C@@]1(O)CO   ΔE = 0.8 ± 0.5 kcal/mol   barrier 53.8 ± 0.5 kcal/mol
  C/C=C(\O)C(O)S   ΔE = 1.7 ± 0.5 kcal/mol   barrier 54.4 ± 2.1 kcal/mol  ([1,3] shift of a group)
  C/C=C(\O)C=O.S   ΔE = 6.3 ± 0.5 kcal/mol   barrier 59.8 ± 0.5 kcal/mol  (loss of hydrogen sulfide)
  C=C/C(O)=C/O.S   ΔE = 20.1 ± 0.5 kcal/mol   barrier 65.5 ± 0.5 kcal/mol  (loss of hydrogen sulfide)
  O/C=C(\O)CCS   ΔE = 2.9 ± 0.5 kcal/mol   barrier 95.2 ± 0.5 kcal/mol


C/C=C/C(C)(F)S
  C/C=C/C(C)=S.F   ΔE = 6.5 ± 0.5 kcal/mol   barrier 43.1 ± 0.5 kcal/mol  (loss of hydrogen fluoride)
  C/C(F)=C\C(C)S   ΔE = 1.2 ± 0.5 kcal/mol   barrier 48.4 ± 0.6 kcal/mol  ([1,3] shift of a group)
  CC[C@H]1S[C@@]1(C)F   ΔE = -2.6 ± 0.5 kcal/mol   barrier 55.1 ± 0.5 kcal/mol
  C=C(S)/C=C/C.F   ΔE = 12.2 ± 0.5 kcal/mol   barrier 55.4 ± 0.5 kcal/mol  (loss of hydrogen fluoride)
  CC=C=C(C)S.F   ΔE = 25.9 ± 0.5 kcal/mol   barrier 64.3 ± 0.5 kcal/mol  (loss of hydrogen fluoride)
  C=C/C=C(\C)F.S   ΔE = 18.9 ± 0.5 kcal/mol   barrier 65.4 ± 2.1 kcal/mol  (loss of hydrogen sulfide)


C/C=C(/OCS)C(O)N=S
  CC[C@]12OCSSN1[C@H]2O   ΔE = -22.9 ± 2.1 kcal/mol   barrier 23.9 ± 2.1 kcal/mol
  C[C@H]1SN2[C@H](O)[C@]12OCS   ΔE = -2.5 ± 2.1 kcal/mol   barrier 33.7 ± 2.2 kcal/mol
  C=S.CCC(=O)C(O)N=S   ΔE = 4.6 ± 2.1 kcal/mol   barrier 36.4 ± 2.1 kcal/mol
  C/C=C(/O)C(O)N=S.C=S   ΔE = 15.9 ± 2.1 kcal/mol   barrier 46.6 ± 2.1 kcal/mol
  C/C=C(OCS)\C(O)=[NH+]/[S-]   ΔE = -10.8 ± 2.1 kcal/mol   barrier 48.9 ± 2.1 kcal/mol  ([1,2] hydrogen shift)
  C[C@H]1SCO[C@@H]1[C@H](O)N=S   ΔE = -17.6 ± 2.1 kcal/mol   barrier 55.9 ± 2.1 kcal/mol


CNC(N)C=C=C(Cl)SC
  C#C[C@](Cl)(SC)[C@H](N)NC   ΔE = 5.6 ± 0.7 kcal/mol   barrier 42.7 ± 0.8 kcal/mol  ([1,3] shift of a group)
  C#CC(Cl)SC.CNC=N   ΔE = 13.8 ± 0.7 kcal/mol   barrier 43.4 ± 0.8 kcal/mol
  CS/C(Cl)=C/[C@H]1[C@@H](N)N1C   ΔE = -4.8 ± 0.7 kcal/mol   barrier 49.6 ± 2.1 kcal/mol
  C=S.CNC(N)CC#CCl   ΔE = 32.6 ± 0.7 kcal/mol   barrier 50.3 ± 0.7 kcal/mol
  CN.CSC(Cl)=C=CC=N   ΔE = 15.6 ± 0.7 kcal/mol   barrier 57.9 ± 0.7 kcal/mol  (loss of methylamine)


[BH3-]/[O+]=C(\F)CC(=C)C
  BOC1(F)CC1(C)C   ΔE = -24.2 ± 0.6 kcal/mol   barrier 37.4 ± 0.6 kcal/mol


C#C/C(N)=C1\C(=O)[C@H](S)[C@@H]1C
  C[C@@H]1C2=C(OC=C=C2N)[C@@H]1S   ΔE = 17.6 ± 0.8 kcal/mol   barrier 22.9 ± 0.8 kcal/mol  (ring closure (ring of 6))
  C#C/C(N)=C/C(C)C(=O)C=S   ΔE = 1.8 ± 0.8 kcal/mol   barrier 67.3 ± 2.1 kcal/mol
  C#C/C(N)=C(/CC)C(=O)C=S   ΔE = 1.4 ± 0.8 kcal/mol   barrier 67.9 ± 0.8 kcal/mol


CC(=O)CN(C=O)Cc1ccco1
  C=C1CN(Cc2ccco2)C(O)O1   ΔE = 20.0 ± 0.9 kcal/mol   barrier 52.1 ± 0.9 kcal/mol
  C=C1CN(C=O)C[C@H]2OC=C[C@@H]2O1   ΔE = 23.7 ± 0.9 kcal/mol   barrier 63.6 ± 0.9 kcal/mol
  C=C1CC=CO1.CC(=O)/C=N\C=O   ΔE = 46.8 ± 0.9 kcal/mol   barrier 68.7 ± 0.9 kcal/mol


C=CCCCS/C=N/C=S
  S=CNC1CC=CCCS1   ΔE = -21.9 ± 0.7 kcal/mol   barrier 42.2 ± 0.7 kcal/mol
  C=CCCCN(C=S)C=S   ΔE = -11.9 ± 0.7 kcal/mol   barrier 52.8 ± 0.7 kcal/mol  ([1,3] shift of a group)
  C=CC.C=CS/C=N/C=S   ΔE = 25.1 ± 0.8 kcal/mol   barrier 57.4 ± 0.7 kcal/mol  (loss of propene)
  C=CCC=C.S=C/N=C/S   ΔE = 27.2 ± 0.7 kcal/mol   barrier 69.7 ± 0.7 kcal/mol


C/C(O)=C/N=O.CB(C)O
  CB(C)O/N=C/C(C)(O)O   ΔE = -19.0 ± 0.7 kcal/mol   barrier 49.2 ± 0.7 kcal/mol